Calculated reactions, lowest barriers found (gas phase, no zero-point energy; relative to the pair in contact; products in contact; closed-shell steps only; ±0.8 kcal/mol)

C=S(=O)([O-])OCCN.OO
- C=COS(=C)(=O)[O-].N.[O-][OH2+]: activation energy 82.5 kcal/mol   reaction energy 34.9 kcal/mol

C=[N+]([O-])[O-].CC(=O)NC1CO1
- C=[N+]([O-])O.CC(=O)/N=C\C[O-]: activation energy 28.8 kcal/mol   reaction energy 25.2 kcal/mol
- CC(=O)NC(C[O-])C[N+](=O)[O-]: activation energy 30.4 kcal/mol   reaction energy -13.6 kcal/mol
- C=[N+]([O-])OC1CO1.CC(=N)[O-]: activation energy 85.2 kcal/mol   reaction energy 34.6 kcal/mol

CO[Si](C)(C)Cc1ccc(Cl)cc1.[Cl-]
- COC1C=C(C[Si](C)(C)Cl)[CH-]C=C1Cl: activation energy 56.9 kcal/mol   reaction energy 51.6 kcal/mol